Loss of ethylene, calculated (gas phase, no zero-point energy; products apart; closed-shell steps only; from a machine-learned potential, ±0.7 kcal/mol)

reaction energy, barrier in kcal/mol
C=C1COCC(N)(O)N1CC>>C=C.C=C1COCC(N)(O)N1  +21  81
CCC(SC)C(C)(C)PC>>C=C.CPC(C)(C)CSC  +24  109
CCON=C=C(P)COC>>C=C.COC/C(P)=C/N=O  +19  60
CCSC(S)CF>>C=C.FCC(S)S  +25  71
CCO[C@H]1O[C@H]1C>>C=C.C[C@@H]1O[C@@H]1O  +19  70
CCN1C=C(F)CC1C>>C=C.CC1CC(F)=CN1  +23  73